Calculated reactions (electronic energies, gas phase; from a machine-learned potential, ±0.6 kcal/mol)

**C=C1CSN2CC=C12**
* C=CC1=NSCC1=C, barrier 17.9 kcal/mol
* C=C(CS)C1=CC=N1, barrier 68.4 kcal/mol
* C1SN2CC3CC1=C32, barrier 70.5 kcal/mol
* CC1=C2C=CN2SC1, barrier 74.8 kcal/mol